Loss of methane, calculated (gas phase, electronic energies; products apart, ions in contact; closed-shell steps only; from a machine-learned potential)

reaction energy, barrier in kcal/mol
CC([O-])CC#N | C.N#C/C=C/[O-] | -15.0 ± 0.4 | 47.8 ± 0.4
CC1=N[SH+][BH2-]C1C | C.CC1=NSBC1 | -21.9 ± 0.5 | 55.5 ± 0.5
C/C(N)=N/C(C)(C)O | C.CC(=N)/N=C(/C)O | 4.3 ± 0.6 | 61.9 ± 0.6
CSC1=C(N)COC1 | C.N=C1COCC1=S | 16.7 ± 0.6 | 63.3 ± 2.1
CS/C=C(/C)CO | C.C/C(C=S)=C\O | 7.0 ± 0.5 | 66.1 ± 0.5
CS/C(C)=C\C(C)C | C.CC(=S)C=C(C)C | 13.2 ± 0.6 | 68.8 ± 0.6
CC1(C)CNC=C1OCF | C.CC1=C(OCF)C=NC1 | 11.4 ± 0.7 | 77.2 ± 0.7
CC1(O)OCCO1 | C.O=C1OCCO1 | -3.4 ± 0.3 | 80.3 ± 0.3
CO/N=C(\C)CF | C.C=C(CF)N=O | 27.4 ± 0.5 | 80.3 ± 2.1
C/C=C\C(C)[SiH3] | C.C=C/C=C\[SiH3] | 17.6 ± 0.4 | 81.1 ± 2.0
C[C@@]1(O)C[C@@H](N)CC(N)=N1 | C.NC1=NC(=O)CC(N)C1 | 4.3 ± 0.7 | 87.7 ± 0.7
CC(C)=CC(C)Cl | C.C=C(C)/C=C\Cl | 22.9 ± 0.5 | 89.3 ± 0.5
CC(O)/C=C/CS | C.O=C/C=C/CS | 8.9 ± 0.5 | 89.4 ± 0.5
C=N[C@@](F)(CC)[C@](C)(O)Cl | C.C=NC(F)(CC)C(=O)Cl | 12.4 ± 0.7 | 94.0 ± 0.7
C/C(N)=N/C(C)(C)O | C.CC(C)(O)N=C=N | 21.1 ± 0.6 | 100.6 ± 0.6